Easiest reactions found, calculated (electronic energies, gas phase; reactants and products apart; closed-shell steps only; from a machine-learned potential)

Start: COC(=O)CCCl
→ C=CC(=O)OC.Cl: ΔE = +18.1 ± 0.5 kcal/mol; activation energy 60.7 ± 0.5 kcal/mol
→ CO/C(O)=C\CCl: ΔE = +27.3 ± 0.5 kcal/mol; activation energy 73.4 ± 0.5 kcal/mol
→ CO/C(O)=C/CCl: ΔE = +24.3 ± 0.5 kcal/mol; activation energy 73.5 ± 0.5 kcal/mol
→ C=C.COC(=O)Cl: ΔE = +28.7 ± 0.5 kcal/mol; activation energy 75.5 ± 0.5 kcal/mol
→ CO.O=C=CCCl: ΔE = +42.8 ± 0.5 kcal/mol; activation energy 77.5 ± 0.5 kcal/mol
→ COC(=O)C(C)Cl: ΔE = +1.6 ± 0.5 kcal/mol; activation energy 80.0 ± 0.5 kcal/mol
→ C=CCl.CO[C]O: ΔE = +74.2 ± 0.5 kcal/mol; activation energy 89.5 ± 0.5 kcal/mol
→ OC1(CCCl)CO1: ΔE = +28.9 ± 0.5 kcal/mol; activation energy 92.2 ± 0.5 kcal/mol
→ C=O.O[C]CCCl: ΔE = +90.7 ± 0.5 kcal/mol; activation energy 108.4 ± 0.5 kcal/mol

* * *

Start: C=CC/C=C\O.OC#CCCS
→ C=CCCC(O)C(=C=O)CCS: ΔE = -51.6 ± 0.8 kcal/mol; activation energy 16.5 ± 0.9 kcal/mol

* * *

Start: CC(=O)c1ccc([Si](C)(C)C)o1
→ C=C(O)c1ccc([Si](C)(C)C)o1: ΔE = +12.0 ± 0.8 kcal/mol; activation energy 68.5 ± 0.8 kcal/mol
→ CC(=O)C(=O)CC#C[Si](C)(C)C: ΔE = +28.0 ± 0.8 kcal/mol; activation energy 94.4 ± 0.8 kcal/mol

* * *

Start: COC(=O)CC=O.Nc1ccccc1
→ COC(=O)C[C@H](O)[C@@H]1C=CC=CC1=N: ΔE = +10.2 ± 1.0 kcal/mol; activation energy 35.6 ± 1.0 kcal/mol
→ CO[C@](O)(CC=O)[C@@H]1C=CC=CC1=N: ΔE = +26.1 ± 1.0 kcal/mol; activation energy 44.1 ± 1.0 kcal/mol

* * *

Start: O=[N+]([O-])Nc1ccc(O)o1
→ [O-]/[N+](O)=N\c1ccc(O)o1: ΔE = -0.4 ± 0.7 kcal/mol; activation energy 34.3 ± 0.7 kcal/mol
→ N=[N+]([O-])Oc1ccc(O)o1: ΔE = +11.3 ± 0.8 kcal/mol; activation energy 70.4 ± 0.7 kcal/mol

* * *

Start: C=[N+]=[N-].CC(=O)NCOC(C)=O
→ CC(=O)OCNC1(C)N=NCO1: ΔE = -4.5 ± 0.8 kcal/mol; activation energy 35.2 ± 0.8 kcal/mol
→ CC(=O)OCN(CN=N)C(C)=O: ΔE = -8.7 ± 0.8 kcal/mol; activation energy 51.4 ± 0.9 kcal/mol

* * *

Start: C[C@H]1SCO[C@H]1N
→ CC(C=N)SCO: ΔE = +10.8 ± 0.5 kcal/mol; activation energy 56.4 ± 0.5 kcal/mol
→ CCSCOC=N: ΔE = +9.7 ± 0.5 kcal/mol; activation energy 96.5 ± 0.5 kcal/mol

* * *

Start: C=C(C=S)/C(C#CC)=N/OC
→ C=C=CSC(C)=C=C=NOC: ΔE = +31.1 ± 0.8 kcal/mol; activation energy 52.0 ± 0.8 kcal/mol
→ C=C(C=S)C(=C=C(C)C)N=O: ΔE = +4.6 ± 0.8 kcal/mol; activation energy 68.0 ± 0.8 kcal/mol

* * *

Start: C=C(O)NCC.Oc1ccco1
→ CCNC(=O)CC1CC=C(O)O1: ΔE = -36.9 ± 0.8 kcal/mol; activation energy 26.8 ± 0.8 kcal/mol
→ CCN[C@H](O)C[C@H]1C=COC1=O: ΔE = -28.5 ± 0.8 kcal/mol; activation energy 38.4 ± 0.9 kcal/mol
→ CC/N=C(/O)CC1(O)CC=CO1: ΔE = -26.2 ± 0.8 kcal/mol; activation energy 40.7 ± 0.8 kcal/mol
→ CC/N=C(/O)CC1CC=C(O)O1: ΔE = -22.5 ± 0.8 kcal/mol; activation energy 41.9 ± 0.8 kcal/mol
→ CCN/C(O)=C\C1(O)C=CCO1: ΔE = -11.2 ± 0.9 kcal/mol; activation energy 50.8 ± 0.8 kcal/mol

* * *

Start: C=CC(=C)C.COC(=O)CC#N
→ COC(=O)CC1=NCC=C(C)C1: ΔE = -26.3 ± 0.8 kcal/mol; activation energy 28.9 ± 0.8 kcal/mol
→ COC1(CC#N)CC=C(C)CO1: ΔE = -11.6 ± 0.8 kcal/mol; activation energy 39.2 ± 0.8 kcal/mol
→ C/C=C(/C)CCOC(=O)CC#N: ΔE = -23.6 ± 0.8 kcal/mol; activation energy 58.6 ± 2.2 kcal/mol

* * *

Start: C=[N+](C)[O-].CC#CCOC(C)=O
→ CC(=O)OCC1=C(C)ON(C)C1: ΔE = -50.2 ± 0.8 kcal/mol; activation energy 12.5 ± 0.8 kcal/mol
→ CC(=O)OCC1=C(C)CN(C)O1: ΔE = -47.5 ± 0.8 kcal/mol; activation energy 14.3 ± 0.8 kcal/mol
→ CC#CCON(C)COC(C)=O: ΔE = -14.8 ± 0.8 kcal/mol; activation energy 59.3 ± 0.8 kcal/mol

* * *

Start: COC(=O)COc1ccccc1.P
→ CO.O=C(P)COc1ccccc1: ΔE = +13.2 ± 0.9 kcal/mol; activation energy 63.3 ± 0.9 kcal/mol
→ COC(COc1ccccc1)OP: ΔE = -3.2 ± 0.9 kcal/mol; activation energy 66.3 ± 1.0 kcal/mol